Calculated reaction energies (electronic energies, gas phase; reactants and products apart; closed-shell steps only; machine-learned potential)

reaction, reaction energy (kcal/mol)
CC1=CSCC1 >> CC1[C]SCC1  +42.4 ± 0.4
CC1=CSCC1 >> CC1(C=S)CC1  +21.7 ± 0.4
CC1=CSCC1 >> CC1C=[S+][CH-]C1  +38.8 ± 0.4
CC1=CSCC1 >> C/C=C(/C)C=S  +13.5 ± 0.4
CC1=CSCC1 >> C=CC(C)C=S  +21.5 ± 0.4
C=C(CCC)C(N)=C=N >> CCCC1=C(N)C(=N)C1  -11.8 ± 0.6
C=C(CCC)C(N)=C=N >> CCC/C(C)=C(\N)C#N  -30.8 ± 0.7
C=C(CCC)C(N)=C=N >> C=C(CCC)C(=N)[C]N  +18.4 ± 0.6
C=C(CCC)C(N)=C=N >> C=C(CCC)C(=N)C=N  -12.5 ± 0.7
C=C(CCC)C(N)=C=N >> CCC/C(C)=C(/[NH-])C#[NH+]  +37.6 ± 2.1
C=C(CCC)C(N)=C=N >> C=C(CCC)C1(N)C=N1  +12.4 ± 0.7
C[C@H]1S[C@H](C)[C@@H](C)NC1=O >> C[C@H]1S[C@H](C)[C@@H](C)N=C1O  +10.3 ± 0.7
C[C@H]1S[C@H](C)[C@@H](C)NC1=O >> CC1=C(O)N[C@H](C)[C@@H](C)S1  +19.4 ± 0.7
C[C@H]1S[C@H](C)[C@@H](C)NC1=O >> CC1=C([O-])[NH2+][C@H](C)[C@@H](C)S1  +37.9 ± 0.7
C[C@H]1S[C@H](C)[C@@H](C)NC1=O >> C=CC(=O)N[C@H](C)[C@@H](C)S  +16.2 ± 0.7
CC[C@H]1N[C@@H](C)C1(C)C >> C/C=C/C(C)(C)C(C)N  -4.5 ± 0.6
CC[C@H]1N[C@@H](C)C1(C)C >> CC.CC1N=CC1(C)C  +21.2 ± 0.6
N[C@]1(CO)N=C2CN[C@@H]21 >> N#CCN/C=C(\N)CO  -55.7 ± 0.6
N[C@]1(CO)N=C2CN[C@@H]21 >> N/C(CO)=N\C1=CNC1  -37.7 ± 0.6
N[C@]1(CO)N=C2CN[C@@H]21 >> C=O.NC1=N[C@@H]2CN[C@H]12  -9.2 ± 0.6
N[C@]1(CO)N=C2CN[C@@H]21 >> N=C(CO)C1NCC1=N  -40.5 ± 0.6
N[C@]1(CO)N=C2CN[C@@H]21 >> N[C@]1(CO)N[C@]23CN2[C@H]13  +7.8 ± 0.6
CC(C)[C@@]12C[SiH2][C@@H](C1)C2 >> CC1C=C(C(C)C)C[SiH2]1  -10.5 ± 0.6
CC(C)[C@@]12C[SiH2][C@@H](C1)C2 >> CC(C)C1(C[SiH3])C=CC1  +23.0 ± 0.6
CC(C)[C@@]12C[SiH2][C@@H](C1)C2 >> CC(C)=C1C[SiH2]C(C)C1  -7.7 ± 0.6
CC(C)[C@@]12C[SiH2][C@@H](C1)C2 >> CC1CC(C(C)C)=C[SiH2]1  -10.6 ± 0.6
C[BH2-]/[O+]=C\C(C)=O >> CBO/C=C(/C)O  -45.5 ± 0.5
C#C/C(NC)=C(/O)CC >> C=C=C=C(O)CC.C=N  +31.3 ± 0.6
C#C/C(NC)=C(/O)CC >> C=C=C(NC)C1(O)CC1  +15.4 ± 0.6
C#C/C(NC)=C(/O)CC >> C#C[C-]([NH+]=C)C(O)CC  +29.0 ± 0.6
C#C/C(NC)=C(/O)CC >> C#C.CCC(O)=C=NC  +45.4 ± 0.6
O=C=C1N=NC#CC1=S >> O=C1SC2=C=C=NN=C12  -12.1 ± 0.6
O=C=C1N=NC#CC1=S >> N#CC(=O)C(=C=S)C#N  -85.0 ± 0.7
CC=C=S.CNC(C)(O)Br >> C/C=C(\S)OC(C)(Br)NC  -13.0 ± 0.7
C=C(S)/C(N=S)=N\C >> C=C(S)C12N=S1N2C  -16.6 ± 2.1
C=C(S)/C(N=S)=N\C >> C=C([S-])/C(=N\C)[NH+]=S  +3.0 ± 2.1
C=C(S)/C(N=S)=N\C >> C=C1S[SH+]N=C1[N-]C  -10.4 ± 2.1
C=C(S)/C(N=S)=N\C >> C/N=C1\C(=S)CN1S  -13.7 ± 2.1
C/C(F)=C(\F)C(=N)O >> C/C(F)=C(\F)C(N)=O  -11.4 ± 0.6
C/C(F)=C(\F)C(=N)O >> C/C(F)=C(\F)C#N.O  +12.5 ± 0.6
C/C(F)=C(\F)C(=N)O >> C=C(F)/C(F)=C(/N)O  +7.2 ± 0.6
C/C(F)=C(\F)C(=N)O >> C=C=C(F)C(=N)O.F  +26.5 ± 0.6
C/C(F)=C(\F)C(=N)O >> C=C(F)C(F)=C=N.O  +40.7 ± 0.6